Calculated barriers (gas phase, electronic energies; relative to separate molecules; closed-shell steps only; machine-learned potential)

**C#CCC(=C)Cl.CC(=S)SN=O**

| product | barrier (kJ/mol) |
|---|---|
| C=C(Cl)C=C=CC(C)(S)SN=O | 101 ± 4 |
| C=C(Cl)C/C(=C/N=O)SC(C)=S | 106 ± 4 |
| C=C(Cl)CC(=C)SC(=C)SN=O | 125 ± 4 |

---

**C=C([O-])S(C)(=O)=O**

| product | barrier (kJ/mol) |
|---|---|
| C=S(=O)([O-])C(C)=O | 182 ± 2 |
| C=C([O-])S(=C)(=O)O | 241 ± 2 |
| C=C(OC)S(=O)[O-] | 252 ± 2 |
| [CH-]=C(O)S(C)(=O)=O | 279 ± 2 |
| CCC(=O)S(=O)[O-] | 285 ± 9 |

---

**CC1COC(=O)N1**

| product | barrier (kJ/mol) |
|---|---|
| CC1COC(O)=N1 | 239 ± 2 |
| CC(CO)N=C=O | 337 ± 2 |
| CC(C)=N.O=C=O | 341 ± 2 |
| C=CCOC(=N)O | 350 ± 2 |
| CC(C=O)NC=O | 387 ± 2 |
| C/C=C\OC(N)=O | 393 ± 2 |
| C/C=N\C(=O)OC | 477 ± 2 |

---

**CNC1(/C(N)=C\Cl)CO1**

| product | barrier (kJ/mol) |
|---|---|
| C/N=C(CO)\C(N)=C/Cl | 117 ± 3 |

---

**CCOC(O)(CC)/C(S)=C/Cl**

| product | barrier (kJ/mol) |
|---|---|
| CCOC1(CC)S/C1=C\Cl.O | 155 ± 3 |
| CCC(=O)/C(S)=C/Cl.CCO | 176 ± 3 |
| CC/C(O)=C(/S)CCl.CC=O | 241 ± 3 |
| CCOC(O)(CC)C(=S)CCl | 246 ± 3 |
| CCO[C@@]1(CC)O[C@@]1(S)CCl | 272 ± 3 |
| CCOC(=O)CC.S/C=C\Cl | 282 ± 3 |

---

**[SiH3]C1CCN1**

| product | barrier (kJ/mol) |
|---|---|
| [SiH2-]C1CC[NH2+]1 | 215 ± 2 |
| C1CN[SiH2]C1 | 240 ± 1 |